Calculated reactions (gas phase, electronic energies; machine-learned potential)

reaction, barrier (kJ/mol)
CC1(COO)C=C1N >> C/C(=C/[C]N)COO  142 ± 2
CC1(COO)C=C1N >> C[C@@]12COO[C@]1(N)C2  164 ± 2
CC1(COO)C=C1N >> CC1(OCO)C=C1N  238 ± 9
CC1(COO)C=C1N >> C[C@@]12COO[C@@H]1[C@H]2N  284 ± 3
CC1(COO)C=C1N >> CC(C=C=N)COO  322 ± 2
C[C@@H](O)[C@]1(Cl)CC=C1S >> C=C/C(S)=C(/Cl)C(C)O  148 ± 3
C[C@@H](O)[C@]1(Cl)CC=C1S >> CC=O.SC1=C(Cl)CC1  203 ± 3
C[C@@H](O)[C@]1(Cl)CC=C1S >> C[C@@H](O)[C@]1(Cl)CCC1=S  217 ± 3
C[C@@H](O)[C@]1(Cl)CC=C1S >> C/C(O)=C1\CC=C1S.Cl  245 ± 3
C[C@@H](O)[C@]1(Cl)CC=C1S >> CC(O)C1=CC=C1S.Cl  273 ± 3
C[C@@H](O)[C@]1(Cl)CC=C1S >> C[C@H]1O[C@H]2C[C@]1(Cl)[C@@H]2S  324 ± 3
C[C@@H]1[C@@H]2[C@@H](S)OC(=O)P21 >> CC(/C=C/S)P1OC1=O  170 ± 3
C[C@@H]1[C@@H]2[C@@H](S)OC(=O)P21 >> C[C@@H]1[C@H](C=S)P1C(=O)O  197 ± 3
C[C@@H]1[C@@H]2[C@@H](S)OC(=O)P21 >> C=C[C@H]1P=C(O)O[C@@H]1S  265 ± 3
C[C@@H]1[C@@H]2[C@@H](S)OC(=O)P21 >> C[C@@H]1[C@@H]2[C@@H](S)OP21.[C-]#[O+]  279 ± 3
C[C@@H]1[C@@H]2[C@@H](S)OC(=O)P21 >> C[C@@H]1[C@H](C(=O)S)P1C=O  302 ± 3